Easiest reactions found, calculated (gas phase, no zero-point energy; relative to separate molecules; ±0.7 kcal/mol)

Reactions of C/C=N\C.c1ccncc1
  C=CN(C)C1C=CC=CN1   energy change 8.0 kcal/mol, Ea = 39.6 kcal/mol  (addition)
  C=N[C@@H](C)[C@H]1C=NC=CC1   energy change 8.7 kcal/mol, Ea = 49.7 kcal/mol  (addition)
  C=N[C@@H](C)[C@H]1CC=CC=N1   energy change 7.2 kcal/mol, Ea = 50.7 kcal/mol  (addition)
  C=N[C@@H](C)[C@@H]1C=NC=CC1   energy change 8.2 kcal/mol, Ea = 52.3 kcal/mol  (addition)
  C/C=N\CC1C=CCC=N1   energy change 7.4 kcal/mol, Ea = 69.4 kcal/mol  (addition)